Lowest calculated barriers found (gas phase, electronic energies; reactants and products apart)

**FC1=N[C]CC1.OC#CC=S**
1. O=C=C=CSC1(F)CC[C]N1; barrier -11.1 ± 2.1 kcal/mol; ΔE = -63.5 ± 2.1 kcal/mol  (addition)

**N[C@]1(Cl)C=CO[C@@H]1S**
1. Cl.N=C1C=COC1S; barrier 16.7 ± 0.6 kcal/mol; ΔE = 9.8 ± 0.6 kcal/mol  (loss of hydrogen chloride)
2. NC(Cl)(C=S)CC=O; barrier 38.5 ± 0.6 kcal/mol; ΔE = 2.5 ± 0.6 kcal/mol
3. NC(Cl)(C=S)/C=C\O; barrier 43.5 ± 0.6 kcal/mol; ΔE = 10.9 ± 0.6 kcal/mol